Calculated reactions, lowest barriers found (electronic energies, gas phase; products apart, ions in contact; closed-shell steps only; machine-learned potential)

CC1=CC(C)(Cl)OCC1
1. C=C1C=C(C)CCO1.Cl; activation energy 30.1 ± 0.6 kcal/mol   ΔE = +18.8 ± 0.6 kcal/mol
2. CC1=CC(C)(Cl)CCO1; activation energy 30.5 ± 0.6 kcal/mol   ΔE = -1.6 ± 0.6 kcal/mol
3. CC1=CCOC(C)=C1.Cl; activation energy 30.8 ± 0.7 kcal/mol   ΔE = +17.6 ± 0.6 kcal/mol
4. CC1=CC(CCl)OCC1; activation energy 66.5 ± 0.7 kcal/mol   ΔE = +7.8 ± 0.6 kcal/mol
5. CC(=O)/C=C(/C)CCCl; activation energy 67.2 ± 0.6 kcal/mol   ΔE = +2.1 ± 0.6 kcal/mol
6. C=C/C(C)=C\C(C)(O)Cl; activation energy 77.4 ± 0.6 kcal/mol   ΔE = +14.4 ± 0.6 kcal/mol
7. C=C(Cl)/C=C(/C)CCO; activation energy 78.0 ± 0.6 kcal/mol   ΔE = +22.4 ± 0.6 kcal/mol
8. C/C(Cl)=C/C(C)CC=O; activation energy 82.2 ± 0.6 kcal/mol   ΔE = +10.2 ± 0.6 kcal/mol

CC(C)[C@H]1C[C@@H]1CCO
1. C=C(CCCO)C(C)C; activation energy 72.4 ± 2.0 kcal/mol   ΔE = -4.8 ± 0.4 kcal/mol
2. CC(C)C/C=C/CCO; activation energy 75.8 ± 2.0 kcal/mol   ΔE = -6.5 ± 0.4 kcal/mol
3. C/C(=C/C(C)C)CCO; activation energy 84.6 ± 2.0 kcal/mol   ΔE = -6.8 ± 0.4 kcal/mol
4. C=O.CC(C)[C@H]1C[C@@H]1C; activation energy 92.0 ± 0.4 kcal/mol   ΔE = +18.5 ± 0.4 kcal/mol

C[C@H](S)[C@](C)(CS)C(O)=C=N
1. C[C@H](S)[C@](C)(C[S-])C(=[OH+])C=N; activation energy 28.8 ± 0.8 kcal/mol   ΔE = +26.9 ± 2.2 kcal/mol
2. C[C@H](S)[C@](C)(CS)[C@H](O)C#N; activation energy 38.6 ± 0.8 kcal/mol   ΔE = -26.9 ± 0.8 kcal/mol
3. C[C@H](S)[C@](C)(CS)C(=O)C=N; activation energy 52.4 ± 0.8 kcal/mol   ΔE = -19.6 ± 0.8 kcal/mol
4. C/C(CS)=C(\O)C=N.C=CS; activation energy 55.1 ± 0.8 kcal/mol   ΔE = +1.8 ± 0.8 kcal/mol

C[C@H]1C(=C=O)[C@@H]1N
1. CC(C=N)C=C=O; activation energy 31.4 ± 0.5 kcal/mol   ΔE = -18.1 ± 0.5 kcal/mol
2. C=CC(N)C#CO; activation energy 57.9 ± 0.5 kcal/mol   ΔE = +20.1 ± 0.5 kcal/mol
3. C=CC(N)C=C=O; activation energy 64.8 ± 0.5 kcal/mol   ΔE = -11.7 ± 0.5 kcal/mol
4. CCC(=C=O)C=N; activation energy 88.9 ± 0.5 kcal/mol   ΔE = -22.4 ± 0.5 kcal/mol

O=C(O)C[C@H]1C[C@H]1O
1. CC(C=O)CC(=O)O; activation energy 68.3 ± 0.3 kcal/mol   ΔE = -17.3 ± 0.3 kcal/mol
2. O=CCCCC(=O)O; activation energy 75.2 ± 0.3 kcal/mol   ΔE = -17.0 ± 0.3 kcal/mol
3. C[C@H]1C[C@H]1O.O=C=O; activation energy 77.7 ± 0.3 kcal/mol   ΔE = -1.9 ± 0.3 kcal/mol

C/[O+]=C/c1ccccc1
1. C=[O+]Cc1ccccc1; activation energy 63.2 ± 0.4 kcal/mol   ΔE = +19.9 ± 0.4 kcal/mol
2. C=O.[CH2+]c1ccccc1; activation energy 64.0 ± 0.4 kcal/mol   ΔE = +28.2 ± 0.4 kcal/mol
3. C.[O+]#Cc1ccccc1; activation energy 76.5 ± 0.4 kcal/mol   ΔE = +5.7 ± 0.4 kcal/mol

[SiH3]C1CC1
1. C=CC[SiH3]; activation energy 60.1 ± 2.0 kcal/mol   ΔE = -5.9 ± 0.3 kcal/mol
2. C/C=C\[SiH3]; activation energy 66.4 ± 2.0 kcal/mol   ΔE = -6.2 ± 0.3 kcal/mol
3. C/C=C/[SiH3]; activation energy 67.0 ± 2.0 kcal/mol   ΔE = -7.8 ± 0.3 kcal/mol
4. CCC=[SiH2]; activation energy 70.8 ± 2.0 kcal/mol   ΔE = +13.2 ± 0.3 kcal/mol
5. CC1C[SiH2]1; activation energy 85.8 ± 0.3 kcal/mol   ΔE = +3.5 ± 0.3 kcal/mol
6. C1[C@H]2[SiH2][C@@H]12.[H][H]; activation energy 92.7 ± 0.4 kcal/mol   ΔE = +47.8 ± 0.3 kcal/mol
7. [H][H].[SiH2]=C1CC1; activation energy 102.0 ± 0.3 kcal/mol   ΔE = +61.3 ± 0.3 kcal/mol

N#CC[C@H]1C[C@@H]1CO
1. C/C(=C/CC#N)CO; activation energy 74.8 ± 2.1 kcal/mol   ΔE = -5.5 ± 0.6 kcal/mol
2. C=C1CC1CC#N.O; activation energy 77.6 ± 0.6 kcal/mol   ΔE = +22.9 ± 0.6 kcal/mol
3. CC(CC#N)CC=O; activation energy 77.9 ± 0.6 kcal/mol   ΔE = -19.7 ± 0.6 kcal/mol
4. C=C=N.OCC1C=C1; activation energy 89.7 ± 0.6 kcal/mol   ΔE = +77.5 ± 0.6 kcal/mol
5. N=C=C[C@H]1C[C@@H]1CO; activation energy 93.2 ± 0.6 kcal/mol   ΔE = +26.8 ± 0.6 kcal/mol